Isomers, calculated energies in kcal/mol (electronic energies, gas phase; best shapes found; machine-learned potential, ±0.6 kcal/mol)

C[C@H]1SN(S)C[C@H]1N < CC(C=N)SN(C)S < CCSN(S)CC=N < CC1[SH+]N([S-])CC1N
0.0, 11.6, 14.2, 36.5

C[C@H](S)O[C@@H]1COCN1 < C=C(NCO)OC(C)S < C=N[C@@H](CO)O[C@H](C)S
0.0, 4.6, 9.6